[1,5] shift of a group: 12 computed examples (electronic energies, gas phase; closed-shell steps only)

(barrier, reaction energy; kcal/mol)
C=C(C)/C(C)=C1\NC1CC>>CC/C=C1\NCC(C)=C1C  40.0 ± 2.1  -36.6 ± 0.7
B[C@H]1/C(=C(\CC)C(=C)F)[C@H]1S>>B/C=C1\C(CC)=C(F)CC1S  32.7 ± 2.1  -35.6 ± 0.8
C=C(C)C(=C=CF)OCO>>C#C/C(OCO)=C(/C)CF  58.6 ± 0.7  2.2 ± 0.7
C=C(/C=C1\[SiH2]C1CC)CCC>>CC/C=C1/C=C(CCC)C[SiH2]1  28.0 ± 0.8  -42.4 ± 0.8
CC1=C(C(=O)Cl)C=CC1F>>CC1(F)C=CC=C1C(=O)Cl  42.6 ± 0.7  -2.1 ± 0.7
C=C(O)/C=C\CC>>C=C/C=C(/O)CC  73.2 ± 0.3  -2.9 ± 0.3
BC/C(=C/N=N/C)OC>>BCC(=O)/C=N\N(C)C  56.4 ± 0.6  -10.4 ± 0.6
C/C(CO)=C(\CO)N=C1CC1>>C=C1CC(C)(CO)C(CO)=N1  40.5 ± 0.9  -44.6 ± 0.8
CCC1(C)C=CC=C1Br>>CCC1(Br)C=CC=C1C  46.2 ± 0.6  -2.7 ± 0.6
CCC1=C(C(=O)S)COC1C>>C=C1/C(=C(/S)OC)COC1C  80.7 ± 0.8  31.1 ± 0.8
NC#C/N=C\C1CCS1>>NC1=C=N/C=C\CCS1  36.1 ± 0.7  -17.6 ± 0.6
Cn1ccc2c1CCCS2>>CC1C=C2SCCCC2=N1  58.3 ± 0.7  4.2 ± 0.7